Addition, calculated (gas phase, no zero-point energy; relative to separate molecules; closed-shell steps only)

(reaction energy, barrier; kJ/mol)
C#[N+][O-].CC(=O)OCC(N)=O | CC(=O)OCC(=N)O/C=N\O | -51 ± 3 | 50 ± 3
C=CC/C=C\O.OC#CCCS | C=CCCC(O)C(=C=O)CCS | -216 ± 4 | 69 ± 4
C=CC=C.CC#CCOC(C)=O | C=C=C(COC(C)=O)C(C)C=C | -93 ± 2 | 143 ± 2
Br.CC(=O)OCc1ccc(N)cc1 | CC(=O)OCC1=CC=C(N)C(Br)C1 | 38 ± 4 | 168 ± 4
C=P.CCOC(C)=O | C=POC(C)OCC | -43 ± 2 | 184 ± 2
COC(=O)CCC#N.F | COC(=O)CCC(=N)F | -15 ± 3 | 190 ± 3
C=C(C)COC(C)=O.CCO | CCOC(C)(C)COC(C)=O | -75 ± 2 | 206 ± 2
COC(=O)CSC.c1ccoc1 | CO/C(=C\SC)OC1C=COC1 | 121 ± 4 | 224 ± 4
C=C(C)COC(C)=O.O | CC(=O)OCC(C)(C)O | -72 ± 2 | 225 ± 2
C=COC.COC(C)=O | C=C(OC)OCCOC | 78 ± 2 | 246 ± 2